Computed reactant, transition state and product (gas phase, electronic energies; machine-learned potential, ±2 kJ/mol)

C=C1C=NOC1C → C=CC(=C)/C=N\O

Reactant (Å):
C -0.49 1.82 0.21
C -0.60 0.49 0.27
C -1.80 -0.31 0.15
N -1.59 -1.57 0.26
O -0.24 -1.80 0.46
C 0.48 -0.54 0.45
C 1.50 -0.55 -0.68
H -1.35 2.45 0.06
H 0.47 2.31 0.31
H -2.81 0.05 -0.01
H 0.97 -0.44 1.42
H 0.99 -0.67 -1.63
H 2.19 -1.38 -0.54
H 2.06 0.38 -0.68

Transition state (Å), 289 kJ/mol above it:
C -0.76 1.90 0.37
C -0.52 0.59 0.25
C -1.54 -0.40 -0.07
N -1.30 -1.65 0.13
O -0.06 -1.82 0.69
C 0.83 -0.00 0.37
C 1.51 -0.54 -0.73
H -1.75 2.30 0.22
H 0.03 2.61 0.60
H -2.49 -0.13 -0.51
H 1.33 0.08 1.33
H 1.12 -0.34 -1.72
H 0.82 -1.62 -0.24
H 2.57 -0.71 -0.65

Product (Å), at 79 kJ/mol:
C -0.82 1.54 1.00
C -0.34 0.60 0.17
C -1.29 -0.29 -0.54
N -1.42 -1.56 -0.40
O -0.58 -2.17 0.51
C 1.10 0.47 -0.07
C 1.65 -0.42 -0.92
H -1.88 1.66 1.17
H -0.15 2.21 1.52
H -1.99 0.14 -1.25
H 1.73 1.15 0.48
H 1.04 -1.12 -1.48
H 0.01 -1.51 0.90
H 2.72 -0.46 -1.05

Bond lengths, start to saddle to product (Å; atoms in order): O5–C6 1.45, 2.05, 3.18; C7–H13 1.09, 1.37, 2.68; O5–H13 2.66, 1.30, 0.97


NCC1(N)CN1NO → N=NCC(N)(O)CN

Reactant (Å):
N 1.40 1.93 -0.10
C 1.02 0.58 0.28
C -0.44 0.27 0.08
N -1.28 1.08 0.91
C -0.94 -0.15 -1.24
N -0.90 -1.13 -0.12
N 0.19 -2.05 -0.35
O 0.50 -2.61 0.92
H 0.73 2.58 0.29
H 1.33 2.03 -1.11
H 1.26 0.45 1.34
H 1.62 -0.13 -0.28
H -1.15 0.82 1.88
H -2.25 0.93 0.69
H -1.93 0.12 -1.56
H -0.20 -0.29 -2.02
H -0.27 -2.82 -0.82
H 1.40 -2.31 1.07

Transition state (Å), 120 kJ/mol above it:
N 1.47 1.90 -0.21
C 1.01 0.63 0.35
C -0.46 0.45 0.11
N -1.31 0.74 1.08
C -0.94 -0.02 -1.18
N -1.13 -1.42 -0.73
N 0.03 -2.06 -0.67
O 0.49 -2.12 1.03
H 0.92 2.68 0.12
H 1.41 1.89 -1.22
H 1.23 0.60 1.42
H 1.52 -0.20 -0.12
H -0.98 0.69 2.03
H -2.28 0.55 0.94
H -1.90 0.38 -1.49
H -0.19 0.09 -1.97
H -0.22 -3.04 -0.62
H 1.41 -2.40 0.96

Product (Å), at -211 kJ/mol:
N 0.83 2.26 -0.05
C 1.14 0.99 0.58
C 0.06 -0.09 0.48
N -1.14 0.39 1.08
C -0.21 -0.47 -0.97
N -1.25 -1.50 -1.03
N -0.88 -2.52 -1.62
O 0.51 -1.25 1.20
H -0.11 2.53 0.18
H 0.89 2.19 -1.06
H 1.31 1.15 1.65
H 2.07 0.61 0.17
H -1.00 0.50 2.08
H -1.89 -0.27 0.94
H -0.59 0.40 -1.50
H 0.71 -0.83 -1.45
H -1.67 -3.17 -1.60
H 1.30 -1.59 0.79

Changing bonds at start, saddle and product (Å; atoms numbered as listed): C3–N6 1.49, 2.16, 2.44; N7–O8 1.43, 1.76, 3.39; C3–O8 3.15, 2.89, 1.43


CCC(C)(OC)SS → C/C=C(/C)OC.SS

Reactant (Å):
C -1.76 -1.55 -0.08
C -0.30 -1.27 -0.41
C 0.18 0.13 -0.02
C 1.59 0.37 -0.51
O -0.77 1.04 -0.52
C -0.38 2.41 -0.54
S 0.06 0.36 1.84
S 1.54 -0.82 2.60
H -2.41 -0.86 -0.61
H -1.95 -1.46 0.98
H -2.02 -2.56 -0.39
H 0.35 -1.99 0.09
H -0.13 -1.37 -1.48
H 2.25 -0.41 -0.14
H 1.59 0.35 -1.60
H 1.98 1.33 -0.17
H -1.29 2.97 -0.73
H 0.34 2.60 -1.33
H 0.04 2.72 0.42
H 0.84 -1.96 2.74

Transition state (Å), 207 kJ/mol above it:
C -1.91 -1.43 -0.65
C -0.43 -1.17 -0.47
C 0.05 0.18 -0.56
C 1.49 0.47 -0.71
O -0.83 1.11 -0.42
C -0.42 2.44 -0.05
S 0.25 -0.24 2.49
S 2.07 -1.22 2.20
H -2.23 -1.25 -1.67
H -2.49 -0.79 0.02
H -2.12 -2.46 -0.39
H -0.21 -1.16 0.70
H 0.25 -1.88 -0.91
H 2.07 -0.41 -0.45
H 1.66 0.72 -1.76
H 1.81 1.31 -0.09
H -1.34 3.00 0.02
H 0.23 2.86 -0.81
H 0.07 2.37 0.92
H 1.77 -2.42 2.72

Product (Å), at 81 kJ/mol:
C -1.88 -1.49 -0.67
C -0.44 -1.13 -0.84
C 0.04 0.12 -0.80
C 1.49 0.45 -0.98
O -0.84 1.15 -0.62
C -0.33 2.36 -0.06
S 0.07 -0.31 2.80
S 1.94 -1.12 2.56
H -2.33 -1.79 -1.61
H -2.45 -0.65 -0.28
H -1.99 -2.33 0.02
H -0.38 -0.55 1.55
H 0.27 -1.92 -1.05
H 2.05 -0.46 -1.17
H 1.63 1.13 -1.83
H 1.91 0.93 -0.10
H -1.19 3.01 0.05
H 0.40 2.83 -0.72
H 0.11 2.18 0.92
H 1.66 -2.37 2.97

Changing bonds at start, saddle and product (Å; atoms numbered as listed): C2–H12 1.09, 1.18, 2.46; C3–S7 1.87, 3.08, 3.62; S7–H12 2.94, 2.06, 1.35